Computed reactant, transition state and product (gas phase, electronic energies; ±3 kJ/mol)

OCC(=[OH+])O[B-](F)(F)F → OC1([OH+][B-](F)(F)F)CO1

Reactant (Å):
C 1.39 -0.12 1.23
C 0.12 0.18 0.50
O -0.21 -0.50 -0.48
O -0.55 1.20 0.95
O 1.90 -1.38 0.94
H 2.09 0.69 0.96
H 1.21 -0.05 2.30
H -1.36 1.31 0.40
H 1.73 -1.58 0.01
B -1.43 -0.16 -1.53
F -2.30 0.64 -0.79
F -0.82 0.53 -2.51
F -1.93 -1.35 -1.84

Transition state (Å), 269 kJ/mol above it:
C 1.63 0.09 1.42
C 0.38 0.34 0.69
O 0.29 -0.16 -0.52
O -0.65 0.89 1.22
O 1.44 -1.27 1.21
H 2.52 0.53 0.95
H 1.56 0.42 2.46
H -1.43 0.72 0.66
H 0.93 -0.94 -0.33
B -1.66 -0.31 -1.89
F -2.37 0.27 -0.92
F -1.17 0.43 -2.84
F -1.63 -1.61 -1.95

Product (Å), at 157 kJ/mol:
C 1.49 0.28 1.47
C 0.27 0.21 0.70
O 0.31 -0.28 -0.64
O -0.71 1.11 0.86
O 0.49 -0.79 1.63
H 2.42 -0.05 1.03
H 1.54 0.96 2.30
H -1.55 0.71 0.59
H 0.69 -1.17 -0.61
B -1.12 -0.37 -1.69
F -2.12 -0.55 -0.79
F -1.10 0.81 -2.31
F -0.77 -1.46 -2.39

Changing bonds at start, saddle and product (Å; atoms numbered as listed): O5–H9 0.96, 1.65, 2.28; C2–O5 2.41, 1.99, 1.39; O3–H9 2.27, 1.03, 0.97